Calculated barriers (gas phase, electronic energies; relative to separate molecules; closed-shell steps only)

reactant: CN=C=C(Cl)Cl.OCNO
product: CNC(=C(Cl)Cl)[NH+]([O-])CO
barrier: 30 ± 3 kJ/mol

reactant: CN=C=C(Cl)Cl.OCNO
product: C/N=C(\ONCO)C(Cl)Cl
barrier: 192 ± 3 kJ/mol

---

reactant: C/C(O)=C(/S)NC#N
product: C/C(O)=C1\NC(=N)S1
barrier: 177 ± 3 kJ/mol

reactant: C/C(O)=C(/S)NC#N
product: C/C(O)=C(/[S-])[NH2+]C#N
barrier: 194 ± 2 kJ/mol

reactant: C/C(O)=C(/S)NC#N
product: CC(=O)C(=S)NC#N.[H][H]
barrier: 261 ± 2 kJ/mol

---

reactant: C=C[C@@H]1[C@@H]2NCCN12
product: C/C=C\C1N=CCN1
barrier: 124 ± 2 kJ/mol

reactant: C=C[C@@H]1[C@@H]2NCCN12
product: C/C=C/C1N=CCN1
barrier: 185 ± 3 kJ/mol

reactant: C=C[C@@H]1[C@@H]2NCCN12
product: C/C=C/N1C=NCC1
barrier: 206 ± 3 kJ/mol

reactant: C=C[C@@H]1[C@@H]2NCCN12
product: C1=C\CNCC\N=C/1
barrier: 215 ± 2 kJ/mol

reactant: C=C[C@@H]1[C@@H]2NCCN12
product: C=CC1C=NCCN1
barrier: 325 ± 2 kJ/mol

---

reactant: CC1=C=CCCC1(C)Cl
product: C=C1CCC=C=C1C.Cl
barrier: 187 ± 3 kJ/mol

reactant: CC1=C=CCCC1(C)Cl
product: CC1=C=CCC=C1C.Cl
barrier: 187 ± 3 kJ/mol

reactant: CC1=C=CCCC1(C)Cl
product: C#C/C(C)=C(/C)Cl.C=C
barrier: 206 ± 3 kJ/mol

---

reactant: SCCBr.[CH2-][S+](C)C
product: C[S+](C)C.[S-]CCBr
barrier: 7 ± 2 kJ/mol

reactant: SCCBr.[CH2-][S+](C)C
product: C.[CH2-][S+](C)SCCBr
barrier: 167 ± 2 kJ/mol

reactant: SCCBr.[CH2-][S+](C)C
product: CC(S)C[S+](C)C.[Br-]
barrier: 217 ± 2 kJ/mol

---

reactant: CC(C)=NP1CCC1=O
product: CC(C)=[NH+]P1CC=C1[O-]
barrier: 178 ± 3 kJ/mol

reactant: CC(C)=NP1CCC1=O
product: C=C.CC(C)=NP=C=O
barrier: 183 ± 3 kJ/mol

reactant: CC(C)=NP1CCC1=O
product: C=C(C)N1P2CCC12O
barrier: 202 ± 3 kJ/mol

reactant: CC(C)=NP1CCC1=O
product: C=C(C)/N=P/CCC=O
barrier: 225 ± 3 kJ/mol

reactant: CC(C)=NP1CCC1=O
product: C=C(C)/N=P\CCC=O
barrier: 233 ± 3 kJ/mol

reactant: CC(C)=NP1CCC1=O
product: C=C(C)/N=P\C(=O)CC
barrier: 279 ± 3 kJ/mol

reactant: CC(C)=NP1CCC1=O
product: CC(C)=NP1CC=C1O
barrier: 335 ± 3 kJ/mol

---

reactant: CCNCSC(O)F
product: CCNCSC=O.F
barrier: 163 ± 2 kJ/mol

reactant: CCNCSC(O)F
product: C=NCC.OC(F)S
barrier: 166 ± 2 kJ/mol

reactant: CCNCSC(O)F
product: CCNCS.O=CF
barrier: 194 ± 2 kJ/mol

reactant: CCNCSC(O)F
product: C.C=NCSC(O)F
barrier: 378 ± 9 kJ/mol

---

reactant: CNOC(CO)C(=N)CN
product: C=O.CNO/C=C(\N)CN
barrier: 184 ± 3 kJ/mol

reactant: CNOC(CO)C(=N)CN
product: C[NH+]([O-])C(CO)C(=N)CN
barrier: 209 ± 9 kJ/mol

reactant: CNOC(CO)C(=N)CN
product: CNO[C@@H]1CO[C@@]1(N)CN
barrier: 243 ± 3 kJ/mol

reactant: CNOC(CO)C(=N)CN
product: C=N.N=C(CN)C(O)CO
barrier: 258 ± 3 kJ/mol

reactant: CNOC(CO)C(=N)CN
product: CNO.N=C(/C=C/O)CN
barrier: 320 ± 3 kJ/mol

---

reactant: FC1(Cl)COC1.O=NC=C=NO
product: O/N=C\C(=N\O)[C@@H]1OC[C@]1(F)Cl
barrier: 151 ± 4 kJ/mol

reactant: FC1(Cl)COC1.O=NC=C=NO
product: O=N/C=C(/NO)[C@@H]1OC[C@@]1(F)Cl
barrier: 302 ± 4 kJ/mol

---

reactant: CC1(C#N)C=CO1
product: C/C(C#N)=C/C=O
barrier: 113 ± 2 kJ/mol

reactant: CC1(C#N)C=CO1
product: C/C(C#N)=C\C=O
barrier: 118 ± 2 kJ/mol

reactant: CC1(C#N)C=CO1
product: C#C.CC(=O)C#N
barrier: 321 ± 2 kJ/mol

reactant: CC1(C#N)C=CO1
product: C[C@@]12[C]N1[C@H]2C=O
barrier: 403 ± 2 kJ/mol

---

reactant: C/C=C/[C@@H](C)[C@@H](N)[SiH2]OC
product: C/C=C\CC.CO[SiH2]C=N
barrier: 203 ± 3 kJ/mol

reactant: C/C=C/[C@@H](C)[C@@H](N)[SiH2]OC
product: C/C=C/[C@@H](C)[C@@H]([NH3+])[SiH-]OC
barrier: 240 ± 3 kJ/mol

reactant: C/C=C/[C@@H](C)[C@@H](N)[SiH2]OC
product: CC[C@H]1N[C@@H]([SiH2]OC)[C@@H]1C
barrier: 383 ± 3 kJ/mol

---

reactant: C/C(F)=N\C1=NOC(C)C1
product: C=C(F)/N=C1/CC(C)ON1
barrier: 147 ± 3 kJ/mol